Calculated reactions, lowest barriers found (gas phase, no zero-point energy; products in contact; ±0.2 kcal/mol)

reactant: COCC[OH2+]
product: C/C=[O+]/C.O
barrier: 35.2 kcal/mol
reaction energy: -14.4 kcal/mol

reactant: COCC[OH2+]
product: C/[O+]=C/CO.[H][H]
barrier: 46.9 kcal/mol
reaction energy: 28.9 kcal/mol

reactant: COCC[OH2+]
product: COCC=[OH+].[H][H]
barrier: 67.7 kcal/mol
reaction energy: 27.5 kcal/mol